Easiest reactions found, calculated (electronic energies, gas phase; relative to separate molecules; machine-learned potential)

Reactant: C=C(CC)N(C)S
Product: CCC1(C)SN1C
Reaction energy: -0.2 ± 0.5 kcal/mol
Barrier: 49.9 ± 0.5 kcal/mol

Reactant: C=C(CC)N(C)S
Product: CC/C(C)=[N+](/C)[S-]
Reaction energy: -4.7 ± 0.5 kcal/mol
Barrier: 51.0 ± 0.5 kcal/mol

Reactant: C=C(Br)C#N.C=C1OC(F)O1
Product: N#C[C@]1(Br)CC2(C1)O[C@@H](F)O2
Reaction energy: -24.7 ± 0.8 kcal/mol
Barrier: 37.9 ± 2.1 kcal/mol

Reactant: C/C(O)=C(C)/C=C/C(C)Cl
Product: CC(=O)/C(C)=C\CC(C)Cl
Reaction energy: -8.8 ± 0.7 kcal/mol
Barrier: 24.6 ± 0.7 kcal/mol